Calculated reaction path (electronic energies, gas phase; machine-learned potential, ±0.5 kcal/mol)

C=CC(CBr)OC → C/C=C/CBr.C=O (loss of formaldehyde)

16
reactant, positions in Å
C -0.121 -2.044 0.741
C -0.508 -1.032 -0.032
C 0.377 0.134 -0.362
C 0.720 0.230 -1.834
Br -0.846 0.384 -2.976
O -0.199 1.368 0.012
C -0.315 1.515 1.412
H 0.868 -2.069 1.181
H -0.778 -2.875 0.954
H -1.502 -1.008 -0.461
H 1.335 0.003 0.164
H 1.245 -0.660 -2.163
H 1.312 1.118 -2.023
H -0.985 0.769 1.844
H -0.716 2.507 1.591
H 0.664 1.429 1.895

16
transition state, 47.8 kcal/mol above the reactant
C -0.438 -1.307 1.175
C -0.426 -1.061 -0.202
C 0.616 -0.291 -0.677
C 0.765 0.219 -2.069
Br -0.900 0.377 -3.048
O 0.196 1.385 0.186
C -0.183 1.282 1.422
H 0.504 -1.502 1.675
H -1.298 -1.782 1.630
H -1.351 -1.092 -0.761
H 1.568 -0.366 -0.163
H 1.395 -0.441 -2.660
H 1.193 1.216 -2.046
H -0.520 0.023 1.611
H -1.155 1.718 1.669
H 0.583 1.389 2.198

16
product, 4.8 kcal/mol relative to the reactant
C -0.318 -1.655 1.565
C -0.401 -1.010 0.219
C 0.662 -0.620 -0.483
C 0.687 0.027 -1.826
Br -1.066 0.326 -2.611
O 0.759 2.802 -0.090
C -0.195 2.341 0.486
H 0.714 -1.753 1.897
H -0.767 -2.649 1.546
H -1.388 -0.865 -0.205
H 1.654 -0.767 -0.062
H 1.224 -0.583 -2.548
H 1.148 1.010 -1.777
H -0.866 -1.076 2.311
H -1.152 2.172 -0.030
H -0.147 2.068 1.550

Changing bonds at start, saddle and product (Å; atoms numbered as listed): C3–O6 1.41, 1.93, 3.45; C7–H14 1.09, 1.32, 3.93; C1–H14 3.14, 1.40, 1.09


CC(=O)C/C=C(\C)CC(C)=O → C=C1C[C@@](C)(O)[C@H]1CC(C)=O

25
reactant, positions in Å
C 0.383 -0.427 0.018
C -0.667 -0.168 0.804
C -0.736 0.978 1.769
C 1.652 0.369 -0.013
C 2.768 -0.294 -0.801
C 4.100 0.409 -0.765
O 2.600 -1.315 -1.431
C -1.893 -1.050 0.754
C -3.029 -0.309 0.072
C -3.064 -0.383 -1.432
O -3.840 0.327 0.709
H 0.356 -1.281 -0.646
H 0.074 1.689 1.625
H -1.683 1.510 1.665
H -0.693 0.609 2.795
H 1.501 1.355 -0.465
H 2.030 0.571 0.992
H 4.484 0.414 0.256
H 3.983 1.449 -1.069
H 4.804 -0.094 -1.418
H -2.218 -1.300 1.764
H -1.664 -1.964 0.206
H -3.792 0.320 -1.825
H -3.335 -1.396 -1.731
H -2.075 -0.179 -1.841

25
transition state, 59.1 kcal/mol above the reactant
C 0.262 -0.350 -0.032
C -0.345 -0.524 1.208
C -0.458 0.393 2.245
C 1.226 0.745 -0.324
C 2.444 0.303 -1.118
C 3.607 1.262 -1.114
O 2.474 -0.742 -1.727
C -1.494 -1.506 1.044
C -2.206 -0.564 0.129
C -2.657 -0.884 -1.250
O -2.665 0.532 0.662
H 0.193 -1.144 -0.762
H 0.178 1.266 2.284
H -1.993 0.742 1.446
H -0.888 0.059 3.181
H 0.753 1.538 -0.919
H 1.560 1.236 0.592
H 4.001 1.346 -0.101
H 3.274 2.256 -1.412
H 4.386 0.910 -1.782
H -2.026 -1.715 1.971
H -1.207 -2.424 0.540
H -2.674 0.017 -1.859
H -3.677 -1.277 -1.202
H -2.023 -1.636 -1.710

25
product, 18.4 kcal/mol relative to the reactant
C 0.004 -0.433 0.050
C -0.183 -0.876 1.487
C 0.476 -0.631 2.613
C 0.680 0.881 -0.274
C 1.923 0.752 -1.133
C 2.792 1.981 -1.222
O 2.202 -0.268 -1.721
C -1.543 -1.460 1.167
C -1.545 -0.567 -0.102
C -2.075 -1.124 -1.394
O -2.213 0.665 0.120
H 0.476 -1.234 -0.525
H 1.415 -0.093 2.606
H -1.953 0.999 0.983
H 0.102 -0.973 3.568
H -0.013 1.530 -0.820
H 0.940 1.434 0.632
H 3.292 2.128 -0.263
H 2.188 2.868 -1.411
H 3.534 1.856 -2.003
H -2.354 -1.300 1.876
H -1.481 -2.519 0.912
H -1.867 -0.433 -2.210
H -3.152 -1.269 -1.331
H -1.599 -2.077 -1.618

Bond lengths, start to saddle to product (Å; atoms in order): C3–H14 1.09, 1.77, 3.35; C1–C9 3.42, 2.48, 1.56; O11–H14 2.64, 1.05, 0.96